Calculated barriers (electronic energies, gas phase; from a machine-learned potential, ±0.5 kcal/mol)

CN(C=[NH2+:2])[O-:1] → CN(C=[NH:2])[OH:1] ([1,4] hydrogen shift): broken N2–H3; formed O1–H3; activation energy 11 kcal/mol

CN([CH:1]=[NH2+])[O-:2] → CN([C:1]N)[OH:2] ([1,3] hydrogen shift): broken C1–H3; formed O2–H3; activation energy 51 kcal/mol

C([N:1]([CH3:2])[O-:3])=[NH2+:4] → C([N:1]=[CH2:2])=[NH:4].[OH2:3] (loss of water): broken N1–O3, C2–H5, N4–H6; formed O3–H5, O3–H6; activation energy 53 kcal/mol

C[N:2]([O-])[CH:1]=[NH2+] → C[NH+:2]([O-])[C:1]N ([1,2] hydrogen shift): broken C1–H3; formed N2–H3; activation energy 70 kcal/mol

[NH2+]=C[N:1]([CH3:2])[O-:3] → N/C=[N:1]\[O:3][CH3:2] ([1,2] shift of a group): broken N1–C2; formed C2–O3; activation energy 71 kcal/mol

[NH2+]=C[N:1]([CH3:2])[O-:3] → N/C=[N:1]/[O:3][CH3:2] ([1,2] shift of a group): broken N1–C2; formed C2–O3; activation energy 78 kcal/mol